Computed reactions, easiest found (electronic energies, gas phase; products apart; closed-shell steps only; from a machine-learned potential)

CNO[C@@H](S)[C@H](O)CN
* CNO.NCC(O)C=S, Ea = 41.5 ± 0.6 kcal/mol; ΔE = 17.9 ± 0.6 kcal/mol
* CNOC(S)[C-](O)C[NH3+], Ea = 71.0 ± 0.6 kcal/mol; ΔE = 68.2 ± 0.6 kcal/mol
* CNO/C(S)=C\CN.O, Ea = 76.3 ± 0.6 kcal/mol; ΔE = 17.0 ± 0.6 kcal/mol
* CNOC(S)/C=C/N.O, Ea = 80.9 ± 0.6 kcal/mol; ΔE = 12.5 ± 0.6 kcal/mol


C=C/C=C(CC)\N=N/C
* CCC1=NN(C)CC=C1, Ea = 32.1 ± 0.7 kcal/mol; ΔE = -26.1 ± 0.6 kcal/mol
* C=C=C/C(CC)=N\NC, Ea = 40.8 ± 0.6 kcal/mol; ΔE = 4.1 ± 0.6 kcal/mol
* C=C[C@@H]1[C@@H](CC)N1N=C, Ea = 55.1 ± 2.1 kcal/mol; ΔE = 8.3 ± 0.7 kcal/mol
* C=C/C=C(/CC)[N-][NH+]=C, Ea = 61.9 ± 0.6 kcal/mol; ΔE = 8.8 ± 0.6 kcal/mol
* C=CC=C=NN=C.CC, Ea = 82.7 ± 0.6 kcal/mol; ΔE = 23.6 ± 0.6 kcal/mol